Calculated reactions (gas phase, electronic energies; relative to separate molecules; closed-shell steps only; from a machine-learned potential, ±0.03 eV)

reactant: C=C1COOC(C)(O)N1
product: C=C(COO)NC(C)=O
barrier: 1.74 eV

reactant: C=C1COOC(C)(O)N1
product: CC(=N)COOC(C)=O
barrier: 1.84 eV

reactant: C=C1COOC(C)(O)N1
product: C=C(N)COOC(C)=O
barrier: 1.88 eV

reactant: C=C1COOC(C)(O)N1
product: C=C1COOC(C)=N1.O
barrier: 2.36 eV

reactant: CN1[PH]2=CC12CN.NCC1(P)CC1
product: CN1PCC1(CN)PC1(CN)CC1
barrier: 1.65 eV

reactant: C=NC(C)(O)N=C1CC1
product: C=NC(C)=O.N=C1CC1
barrier: 1.75 eV

reactant: C=NC(C)(O)N=C1CC1
product: C=N.CC(=O)N=C1CC1
barrier: 1.82 eV

reactant: C=NC(C)(O)N=C1CC1
product: C=N/C(C)=N\C(=C)CO
barrier: 2.01 eV

reactant: C=NC(C)(O)N=C1CC1
product: C=N/C(C)=N/C1=CC1.O
barrier: 2.73 eV

reactant: C=NC(C)(O)N=C1CC1
product: CC1(O)N=CC2(CC2)N1
barrier: 3.47 eV

reactant: C=NC(C)(O)N=C1CC1
product: C.C=NC(=O)N=C1CC1
barrier: 3.84 eV

reactant: CN(P)/N=C\Cl.ClC1C=COC1
product: CN(P)/N=C\[C@@H]1[C@@H](Cl)CO[C@@H]1Cl
barrier: 1.58 eV